Loss of methane, calculated (gas phase, no zero-point energy; products apart, ions in contact; closed-shell steps only; ±0.6 kcal/mol)

(reaction energy; kcal/mol)
CC(=O)[SH+]CC(C)(C)C>>C.CC(C)(C)C[S+]=C=O  13.2
CCC1=C(SC)C1>>C.C/C=C1/CC1=S  12.7
CC/N=C(/C(=O)Cl)C(C)O>>C.C/C=N/C(=C\O)C(=O)Cl  3.4
CCNCC(C)CC>>C.C=NCC(C)CC  15.6
C=N[C@H](C)[C@H](C)NC>>C.C=NC(C)/C=N/C  13.4
C/C=C(/CCC)CSC>>C.C=C/C(=C/C)CSC  17.9
C=C(N=C=O)C(C)=O>>C.O=C=NC1=CC1=O  53.3